Isomers, calculated energies in kcal/mol (electronic energies, gas phase; best shapes found)

isomer,energy
CC(=O)NS,0.0
C/C(O)=N\S,8.5 ± 0.3
CC(=N)OS,20.3 ± 0.4
C=C(O)NS,23.2 ± 0.4

isomer,energy
CC(C=O)C(C)(C)CC(=O)S,0.0
CC(C=O)C(C)(C)CC(O)=S,3.1 ± 0.8
C/C(=C/O)C(C)(C)CC(O)=S,11.3 ± 0.8

isomer,energy
CCC/C(C)=C(\C)F,0.0
C=C(F)C(C)CCC,2.5 ± 0.6
C=C(CCC)C(C)F,2.6 ± 0.6
CCC/C(C)=C/CF,5.6 ± 0.6
CCC[C@]1(C)C[C@H]1F,12.5 ± 0.6

isomer,energy
CCC1=CCC(O)=N1,0.0
CCN1[C]CCC1=O,28.7 ± 0.6
CCN1[C]CC=C1O,48.8 ± 0.6
CC[N+]1=C(O)CC=[C-]1,61.5 ± 0.6
CC[NH+]1[C-]=CCC1=O,65.1 ± 0.6
CCN=C=CC[C]O,86.0 ± 0.6
C=C[C]N([C]O)CC,114.0 ± 0.6

isomer,energy
C=N/C(O)=C/OC(=C)C(=C)C,0.0
C=C(C)C(=C)O/C=C1/NCO1,19.5 ± 0.8
C=C(C)C(=C)O[C]C1NCO1,66.7 ± 0.8

isomer,energy
CCC1=C(N)CCC1Cl,0.0
CC/C(C(C)=N)=C(/C)Cl,16.0 ± 0.6
C=C(N)/C(CC)=C(\C)Cl,19.0 ± 0.6
C=C(Cl)/C(CC)=C(\C)N,19.2 ± 0.6
[CH-]=C([NH3+])/C(CC)=C(\C)Cl,87.3 ± 0.6